Computed reactions, easiest found (gas phase, no zero-point energy; reactants and products apart; from a machine-learned potential)

reaction, barrier, reaction energy (kcal/mol)
C=[N+]=[N-].CC#CCN=[N+]=[N-] -> CC1=C(CN=[N+]=[N-])CN=N1 | 16.6 ± 0.7 | -54.9 ± 0.7
C=[N+]=[N-].CC#CCN=[N+]=[N-] -> CC1=C(CN=[N+]=[N-])N=NC1 | 16.9 ± 0.7 | -54.5 ± 0.7
C=[N+]=[N-].CC#CCN=[N+]=[N-] -> C=N/N=N/CC#CC.N#N | 23.4 ± 0.7 | -52.6 ± 0.7
C=[N+]=[N-].CC#CCN=[N+]=[N-] -> C=NN1C(C)=C1CN=[N+]=[N-] | 33.0 ± 0.8 | 10.7 ± 0.7
C=[N+]=[N-].CC#CCN=[N+]=[N-] -> C=C=C(CN=[N+]=[N-])[N+](=C)[NH-] | 45.2 ± 0.8 | 7.5 ± 0.7
C=[N+]=[N-].[N-]=[N+]=NCC(F)(F)F -> C=N/N=N/CC(F)(F)F.N#N | 18.9 ± 0.8 | -54.3 ± 0.8
C=[N+]=[N-].[N-]=[N+]=NCC(F)(F)F -> C=NCC(F)(F)F.N#N.N#N | 33.8 ± 2.1 | -116.4 ± 0.8
C=[N+]=[N-].CC(=O)CCN=[N+]=[N-] -> CC1(CCN=[N+]=[N-])N=NCO1 | 23.8 ± 0.8 | -22.2 ± 0.8
C=[N+]=[N-].CC(=O)CCN=[N+]=[N-] -> CC(=O)CCN=[N+]=NCN=[N-] | 36.8 ± 2.2 | 35.2 ± 2.1
CC(=O)OCN=[N+]=[N-].CNC -> CC(=O)OC[N-][NH+](C)C.N#N | 29.5 ± 0.8 | -19.3 ± 0.8